Addition: 10 computed examples (gas phase, electronic energies; relative to separate molecules; closed-shell steps only; ±0.7 kcal/mol)

(barrier; kcal/mol)
C/N=C/NN.CN(S)CCO → CNC(NN)OCCN(C)S: 34
C=C(C)CBr.C=CO → C=C(CBr)CCCO: 40
C=P.O=C(O)CCBr → O/C(=C/CBr)OCP: 42
C#CCBr.c1cc[nH]c1 → C=C(CBr)C1C=CN=C1: 50
C=C/C=C\OC.OCCCBr → CO/C=C\C(C)OCCCBr: 51
C#CCBr.c1cc[nH]c1 → BrC/C=C/C1C=CN=C1: 52
CC(=O)O.NC(=O)CBr → CC(O)(O)NC(=O)CBr: 53
C1=CCC=C1.CC(C)CBr → CC(C)[C@H](Br)[C@H]1C=CCC1: 56
C1=CCC=C1.CC(=O)NCBr → CC(=O)N[C@H](Br)[C@@H]1C=CCC1: 60
BrCc1ccccc1.C=CC=C → C=CC(=C)C1(CBr)C=CCC=C1: 68